Loss of methanethiol: 8 computed examples (electronic energies, gas phase; products apart; closed-shell steps only)

(barrier, reaction energy; kcal/mol)
CSC(S)C1=COC1 → CS.S=CC1=COC1: 39.5 ± 0.6, 13.0 ± 0.6
CSC(O)C(=C=C=O)C=N → CS.N=CC(=C=C=O)C=O: 50.9 ± 0.7, 16.5 ± 0.7
FC(S)OCS → CS.O=C(F)S: 79.7 ± 2.0, -9.6 ± 0.4
CSCC(C)SN → C=C(C)SN.CS: 71.0 ± 0.5, 21.5 ± 0.5
CCN(O)CS → CCN=O.CS: 103.2 ± 0.4, 22.1 ± 0.4
COC(P)(SC)B(C)O → COC(=P)B(C)O.CS: 58.3 ± 0.6, 20.2 ± 0.6
CSC(C)(O)/C(N)=C/O → CC(=O)/C(N)=C/O.CS: 41.6 ± 0.6, 6.4 ± 0.6
CSC(C)(O)/C(N)=C/O → C=C(O)/C(N)=C/O.CS: 56.0 ± 0.6, 22.9 ± 0.6